Computed activation energies (electronic energies, gas phase; relative to the pair in contact; ±0.8 kcal/mol)

C#C[CH2:3]/C=C/[CH2:1][Cl:2].C=[N+]([O-])[O-:4]>>C#C/[CH:3]=C/C=[CH2:1].C=[N+]([O-])[OH:4].[Cl-:2]
broken C1–Cl2, C3–H5; formed H5–O4
barrier 15.7 kcal/mol

C#CC/C=C/[CH2:1][Cl:2].C=[N+]([O-])[O-:3]>>C#CC/C=C/[CH2:1][O:3][N+](=C)[O-].[Cl-:2]
broken C1–Cl2; formed C1–O3
barrier 18.0 kcal/mol

C#C[CH2:3]/C=C/[CH2:1][Cl:2].[O-][N+]([O-])=[CH2:4]>>C#C/[CH:3]=C/C=[CH2:1].O=[N+]([O-])[CH3:4].[Cl-:2]
broken C1–Cl2, C3–H5; formed H5–C4
barrier 20.1 kcal/mol

ClC/C=C/CC#[CH:1].[O-][N+]([O-])=[CH2:2]>>ClC/C=C/CC#[C-:1].O=[N+]([O-])[CH3:2]
broken C1–H3; formed H3–C2
barrier 20.9 kcal/mol

NCC1[CH2:1][O:2]1.[O-][N+]([O-])=[CH2:3]>>NCC([CH2:1][CH2:3][N+](=O)[O-])[O-:2]
broken C1–O2; formed C1–C3
barrier 19.6 kcal/mol

NC[CH:2]1C[O:1]1.[O-][N+]([O-])=[CH2:3]>>NC[CH:2](C[O-:1])[CH2:3][N+](=O)[O-]
broken O1–C2; formed C2–C3
barrier 24.4 kcal/mol

C=[N+]([O-])[O-:3].NC[CH:2]1C[O:1]1>>C=[N+]([O-])[O:3][CH:2](CN)C[O-:1]
broken O1–C2; formed C2–O3
barrier 26.4 kcal/mol